Isomers by computed energy, kcal/mol (electronic energies, gas phase; best shapes found; ±0.6 kcal/mol)

CPCC(C=N)CC=N  0
CPCC1(C=N)CCN1  8
CPCC1=CNNCC1  9
C=C/C(=C\NN)CPC  24

C=C(N)/C(=C\C)[SiH](CS)NO  0
C=C(N)[C@H]1[C@H](C)N(O)[Si@@H]1CS  4
C=C(N)C1([SiH](CS)NO)CC1  7
CC[C@]1([Si@H](CS)NO)CC1=N  19

O=C=C/C(C=S)=C\Cl  0
O=C=C=C/C(Cl)=C/S  16
O=CC#CC(Cl)C=S  30
O=C=C=C1[C@H](Cl)[C@@H]1S  45

CC1CNC(=O)C1(C)C  0
C[C@H]1CC(=O)NC[C@H]1C  2
C[C@H]1CN(C=O)C[C@H]1C  12
CC1CN=C(O)C1(C)C  13
CC(C)C1CN=C(O)C1  14
CC(C)C(C)CN=C=O  15
CC(C)C1(C)CN1C=O  40

CSN1CNNC1C  0
C/C=N\NCNSC  3
C=NNC(C)NSC  5

C=NC(C)(O)CCO  0
CCON(C)C(C)=O  19
CN1OCCC1(C)O  24
CNOCCC(C)=O  31